Easiest reactions found, calculated (gas phase, no zero-point energy; relative to separate molecules; machine-learned potential, ±0.5 kcal/mol)

From C/C=C/CO.N
  CC(N)CCO   Ea = 51 kcal/mol, reaction energy -16 kcal/mol
  CCC(N)CO   Ea = 60 kcal/mol, reaction energy -17 kcal/mol